Computed reactions, easiest found (gas phase, electronic energies; reactants and products apart; closed-shell steps only; ±0.7 kcal/mol)

**CP(C)C.CSC(=O)CB(O)O**
- C.CSP(C)C.O=C=CB(O)O: activation energy 91.3 kcal/mol; ΔE 9.4 kcal/mol

* * *

**C=CCC(=O)SC.CP(C)C**
- CSC(=O)CCCCP(C)C: activation energy 89.0 kcal/mol; ΔE -23.4 kcal/mol
- C.C=CCC(=O)SCP(C)C: activation energy 101.0 kcal/mol; ΔE -1.8 kcal/mol

* * *

**CCC(=O)SC.CP(C)C**
- CCC(=O)CP(C)C.CS: activation energy 69.9 kcal/mol; ΔE 7.0 kcal/mol
- CCC(O)(CP(C)C)SC: activation energy 84.5 kcal/mol; ΔE 1.3 kcal/mol
- CCC(C)(OP(C)C)SC: activation energy 88.4 kcal/mol; ΔE -10.9 kcal/mol

* * *

**CP(C)C.CSC(=O)CS**
- CP(C)CC(=O)CS.CS: activation energy 70.2 kcal/mol; ΔE 7.5 kcal/mol
- CSC(O)(CS)CP(C)C: activation energy 79.6 kcal/mol; ΔE -4.7 kcal/mol

* * *

**C=CO.CSC(=O)CCl**
- CSC(O)(CCl)CC=O: activation energy 23.1 kcal/mol; ΔE -13.6 kcal/mol
- CS/C(=C/Cl)OC(C)O: activation energy 37.9 kcal/mol; ΔE -3.7 kcal/mol
- CS/C(=C\Cl)OC(C)O: activation energy 38.5 kcal/mol; ΔE -2.1 kcal/mol
- CSC(O)CC(=O)CCl: activation energy 40.9 kcal/mol; ΔE -16.4 kcal/mol
- CSC(O)(/C=C/O)CCl: activation energy 68.8 kcal/mol; ΔE -7.4 kcal/mol

* * *

**C=CO.CSC(=O)CNC(C)=O**
- CSC(=O)CNC(C)(O)CC=O: activation energy 25.0 kcal/mol; ΔE -3.7 kcal/mol
- C=COC(O)(CNC(C)=O)SC: activation energy 41.2 kcal/mol; ΔE -0.3 kcal/mol
- CSC(=O)CNC(C)OCC=O: activation energy 68.3 kcal/mol; ΔE 8.4 kcal/mol